Calculated reactions, lowest barriers found (gas phase, electronic energies; ±0.6 kcal/mol)

From BC(=C=N)C(=N)CN

| product | barrier (kcal/mol) | reaction energy (kcal/mol) | kind |
|---|---|---|---|
| B/C(C#N)=C(/N)CN | 45.9 | -30.6 | [1,5] hydrogen shift |
| N=C1B/C1=C(\N)CN | 63.9 | +15.6 |  |
| N#CC1[BH2-][NH+]=C1CN | 65.3 | -24.9 |  |